Computed reactant, transition state and product (electronic energies, gas phase; ±0.5 kcal/mol)

ClC1C=CCC=C1 → Cl.c1ccccc1 (loss of hydrogen chloride)

Reactant (Å):
C -0.3 1.4 0.2
C 0.9 1.0 0.5
C 1.4 -0.4 0.4
C 0.4 -1.3 -0.3
C -0.8 -0.9 -0.6
C -1.3 0.5 -0.4
Cl -2.8 0.4 0.7
H -0.6 2.4 0.4
H 1.6 1.7 1.0
H 2.3 -0.4 -0.2
H 1.7 -0.9 1.3
H 0.7 -2.4 -0.5
H -1.5 -1.6 -1.1
H -1.7 0.9 -1.3

Transition state (Å), 31.0 kcal/mol above it:
C -0.2 1.5 -0.1
C 1.0 1.0 0.3
C 1.2 -0.4 0.4
C 0.5 -1.2 -0.5
C -0.8 -0.8 -1.0
C -1.2 0.5 -0.5
Cl -1.5 -0.3 1.9
H -0.5 2.5 -0.1
H 1.7 1.7 0.7
H 2.2 -0.7 0.7
H 0.4 -0.5 1.3
H 0.8 -2.2 -0.7
H -1.4 -1.4 -1.5
H -2.2 0.8 -0.6

Product (Å), at -20.5 kcal/mol:
C -0.2 1.5 -0.2
C 1.0 1.0 0.3
C 1.4 -0.3 0.1
C 0.5 -1.2 -0.5
C -0.7 -0.8 -1.0
C -1.1 0.6 -0.9
Cl -1.3 -0.7 2.8
H -0.5 2.5 -0.1
H 1.7 1.7 0.8
H 2.3 -0.7 0.5
H -0.6 -0.5 1.8
H 0.8 -2.3 -0.6
H -1.4 -1.4 -1.5
H -2.0 0.9 -1.2

Bond lengths, start to saddle to product (Å; atoms in order): C3–H11 1.09, 1.22, 2.58; C6–Cl7 1.82, 2.57, 3.92; Cl7–H11 4.69, 1.97, 1.28


CCC(O)CP → C=CCC.OP

Reactant (Å):
C -1.6 -0.6 0.8
C -0.2 -1.1 0.9
C 0.9 -0.2 0.3
O 1.0 1.1 1.0
C 0.7 0.1 -1.2
P -0.4 1.6 -1.5
H -1.9 -0.5 -0.2
H -1.7 0.4 1.2
H -2.3 -1.2 1.4
H -0.1 -2.1 0.4
H 0.1 -1.3 2.0
H 1.9 -0.7 0.4
H 1.1 0.9 1.9
H 0.3 -0.7 -1.7
H 1.7 0.3 -1.6
H 0.5 2.6 -1.3
H -0.2 1.6 -2.9

Transition state (Å), 60.8 kcal/mol above it:
C -1.5 -0.8 0.8
C 0.0 -1.2 0.9
C 0.9 -0.4 -0.0
O 0.8 1.2 0.4
C 0.5 -0.2 -1.4
P -0.2 1.8 -1.1
H -1.9 -1.0 -0.1
H -1.6 0.2 1.1
H -2.0 -1.4 1.6
H 0.2 -2.2 0.7
H 0.4 -1.0 2.0
H 2.0 -0.6 0.2
H 0.6 1.6 1.2
H -0.3 -0.8 -1.7
H 1.3 -0.2 -2.1
H -0.0 3.0 -0.3
H 0.8 2.3 -2.0

Product (Å), at 7.1 kcal/mol:
C -1.3 -1.3 0.4
C 0.2 -1.4 0.7
C 1.0 -1.0 -0.4
O 0.1 2.0 1.2
C 0.6 -0.6 -1.6
P -0.4 2.6 -0.2
H -1.6 -2.0 -0.4
H -1.6 -0.3 0.2
H -1.9 -1.6 1.3
H 0.4 -2.4 1.0
H 0.4 -0.8 1.6
H 2.1 -1.1 -0.3
H 0.9 2.4 1.6
H -0.4 -0.5 -1.9
H 1.3 -0.4 -2.4
H -0.5 4.0 0.1
H 0.8 2.7 -0.9

Changing bonds at start, saddle and product (Å; atoms numbered as listed): C3–O4 1.43, 1.68, 3.54; C5–P6 1.87, 2.20, 3.65; O4–P6 2.90, 1.87, 1.65